Calculated reaction energies (gas phase, no zero-point energy; products apart; closed-shell steps only)

# CCC(N)(NC)OC
→ CCC(=N)NC.CO: reaction energy 6.6 ± 0.6 kcal/mol
→ CC/C(=N\C)OC.N: reaction energy 4.8 ± 0.6 kcal/mol
→ C[CH-]C([NH3+])(NC)OC: reaction energy 80.2 ± 0.6 kcal/mol

---

# C[C@H]1N[C@@]2(O)CC[C@]1(C)S2
→ C[C@H]1NC(=O)CC[C@]1(C)S: reaction energy -15.7 ± 0.7 kcal/mol
→ C[C@H]1N=C(O)CC[C@]1(C)S: reaction energy -6.2 ± 0.7 kcal/mol
→ C[C@@H](N)[C@]1(C)CCC(=O)S1: reaction energy -10.1 ± 0.7 kcal/mol
→ CC1=CC[C@@](O)(S)N[C@@H]1C: reaction energy 8.5 ± 0.7 kcal/mol
→ C=C1CC[C@@](O)(S)N[C@@H]1C: reaction energy 11.9 ± 0.7 kcal/mol
→ C=C[C@]1(C)CC[C@@](N)(O)S1: reaction energy 7.8 ± 0.7 kcal/mol
→ CC[C@]1(C)SC(=O)N[C@@H]1C: reaction energy -18.9 ± 0.7 kcal/mol
→ C[C@H]1N=C2CC[C@]1(C)S2.O: reaction energy 60.9 ± 0.7 kcal/mol

---

# CC1=CO[C@H](C)S[C@H]1[SiH2]O
→ C/C(C=O)=C/[SiH2]O.CC=S: reaction energy 26.4 ± 0.7 kcal/mol
→ C=CS[C@@H]([SiH2]O)[C@@H](C)C=O: reaction energy 8.5 ± 0.7 kcal/mol
→ CC1=CSC(C)OC1.O=[SiH2]: reaction energy 48.8 ± 0.7 kcal/mol
→ C[C@@H]1[C@H]2O[SiH2][C@@H]1S[C@@H](C)O2: reaction energy -2.5 ± 0.7 kcal/mol
→ C=CSC([SiH2]O)/C(C)=C\O: reaction energy 18.4 ± 0.7 kcal/mol
→ C=CO/C=C(/C)C(S)[SiH2]O: reaction energy 22.4 ± 0.7 kcal/mol

---

# NCC1(F)N=C(S)ON1CO
→ NCN(CO)/C(F)=N\C(=O)S: reaction energy -39.1 ± 0.8 kcal/mol
→ OCN(O)C1(F)CNC(S)=N1: reaction energy 0.5 ± 0.8 kcal/mol
→ C=O.NCC1(F)N=C(S)ON1: reaction energy 19.4 ± 0.8 kcal/mol
→ NCC(F)(N=C=S)N(O)CO: reaction energy 5.5 ± 0.8 kcal/mol
→ NCC(F)(/N=C\O)/N=C(\O)S: reaction energy -35.8 ± 0.8 kcal/mol
→ OCN1O[C@]2(S)NC[C@@]1(F)N2: reaction energy 14.4 ± 0.8 kcal/mol

---

# C=C(OC)C(CC)OC
→ CCC(=O)C(CC)OC: reaction energy -20.7 ± 0.4 kcal/mol
→ C#CC(CC)OC.CO: reaction energy 36.1 ± 0.4 kcal/mol
→ CO[C@@H]1CCC[C@@H]1OC: reaction energy -6.7 ± 0.4 kcal/mol

---

# CS[C@H]1[C@@H](O)[C@H]1Cl
→ CS/C=C\C=O.Cl: reaction energy -7.2 ± 0.5 kcal/mol
→ CS/C(=C\O)CCl: reaction energy -18.4 ± 0.5 kcal/mol